Easiest reactions found, calculated (gas phase, no zero-point energy; products apart; closed-shell steps only)

Start: CC(C)=C(C#N)CCO

| product | reaction energy (kcal/mol) | barrier (kcal/mol) | kind |
|---|---|---|---|
| C=C(C#N)C(C)C.C=O | 23.4 ± 0.6 | 52.1 ± 0.6 | loss of formaldehyde |

* * *

Start: CC(S)NO

| product | reaction energy (kcal/mol) | barrier (kcal/mol) | kind |
|---|---|---|---|
| CC([S-])[NH2+]O | 17.8 ± 0.4 | 33.6 ± 0.4 | [1,3] hydrogen shift |
| C/C=N/O.S | 8.4 ± 0.3 | 50.1 ± 0.4 | loss of hydrogen sulfide |
| CC(O)NS | -25.7 ± 0.3 | 57.3 ± 0.5 |  |
| CC(=N)S.O | -29.1 ± 0.3 | 63.3 ± 0.3 | loss of water |
| C=CS.NO | 24.7 ± 0.3 | 72.5 ± 0.3 |  |
| ONCCS | 3.9 ± 0.3 | 87.5 ± 0.4 |  |
| CCS.N=O | 31.9 ± 2.0 | 106.2 ± 0.4 |  |

* * *

Start: C/C(CO)=N\N=C(/F)OCl

| product | reaction energy (kcal/mol) | barrier (kcal/mol) | kind |
|---|---|---|---|
| C[C@]1(CO)N=N[C@]1(F)OCl | 12.9 ± 0.7 | 58.6 ± 0.7 | ring closure (ring of 4) |
| CC(=C/O)/N=N/C(F)OCl | 2.7 ± 0.7 | 101.6 ± 0.7 | [1,5] hydrogen shift |
| C/C=N\N=C(/F)OCl.C=O | 24.7 ± 0.7 | 103.0 ± 0.7 | loss of formaldehyde |